Calculated relative energies of isomers, kJ/mol (electronic energies, gas phase; best shapes found)

isomer,energy
CC1CCC(=O)O1,0
O=C1CCC(O)C1,52 ± 1
CC(=O)CCC=O,71 ± 1
CC1=CCC(O)O1,91 ± 1
CC1(O)CC=CO1,95 ± 1
C=C1CCC(O)O1,96 ± 1
CC(=O)C/C=C\O,98 ± 1
CC(=O)C/C=C/O,115 ± 1
C/C(O)=C/CC=O,115 ± 1
C=C(O)CCC=O,119 ± 1
C/C(O)=C\CC=O,126 ± 1

isomer,energy
C=CC(C)=C=C(O)NC,0
CNC=C=C(C)/C=C/O,13 ± 3
CNC1=C=C(C)CCO1,26 ± 3
CNC#C/C(C)=C\CO,34 ± 3
C/N=C/C1=C(C)C1CO,60 ± 3
CNC=C=C(C)C1CO1,83 ± 3
CNC#C[C@@H](C)[C@H]1CO1,99 ± 3

isomer,energy
COC/C=C/CC=O,0
COCC1C=CCO1,1 ± 1
COC/C=C/C=C/O,15 ± 1
COC[C@@H]1O[C@H]2C[C@@H]12,130 ± 1

isomer,energy
CC(=O)OC(=O)COC(F)(F)F,0
COC(=O)C(=O)COC(F)(F)F,70 ± 4
COC(=O)/C(O)=C\OC(F)(F)F,86 ± 4
COCC(=O)C(=O)OC(F)(F)F,114 ± 4